Calculated reaction path (gas phase, no zero-point energy; machine-learned potential, ±0.6 kcal/mol)

C#CCSC(=S)N=C → C=C=CSC(=S)N=C ([3,3] sigmatropic shift)

Reactant (Å):
C 1.641 -1.768 1.661
C 1.166 -0.673 1.501
C 0.580 0.645 1.325
S -1.237 0.620 1.199
C -1.543 0.098 -0.430
S -3.078 -0.161 -0.920
N -0.416 -0.112 -1.220
C -0.332 0.489 -2.337
H 2.056 -2.735 1.798
H 0.993 1.148 0.454
H 0.774 1.269 2.198
H -1.092 1.192 -2.678
H 0.522 0.283 -2.971

Transition state (Å), 25 kcal/mol above it:
C 0.196 -1.888 0.997
C 0.902 -1.060 1.623
C 1.177 0.272 1.906
S -0.234 1.471 0.944
C -0.595 0.516 -0.404
S -1.287 -1.001 -0.217
N -0.083 0.920 -1.641
C -0.853 0.913 -2.654
H 0.079 -2.935 0.805
H 2.102 0.662 1.499
H 0.983 0.594 2.923
H -1.911 0.659 -2.584
H -0.440 1.172 -3.621

Product (Å), at -3 kcal/mol:
C 0.146 -1.520 0.872
C 1.133 -1.075 1.604
C 2.103 -0.577 2.317
S -0.637 1.530 0.367
C -0.445 0.510 -0.884
S 0.081 -1.165 -0.854
N -0.606 0.869 -2.227
C -1.714 1.367 -2.600
H -0.668 -2.094 1.291
H 3.018 -1.127 2.485
H 1.994 0.407 2.756
H -2.553 1.496 -1.917
H -1.818 1.677 -3.632

Changing bonds at start, saddle and product (Å; atoms numbered as listed): C3–S4 1.82, 2.09, 3.97; C1–S6 5.61, 2.11, 1.76